Calculated relative energies of isomers, kcal/mol (gas phase, electronic energies; best shapes found; ±0.3 kcal/mol)

C=C1CCC=C1O < C=CC(O)=C1CC1 < OC1=CCC12CC2 < CC1C(=O)C12CC2 < C/C=C(/O)C1=CC1
0.0, 34.3, 35.0, 43.9, 49.3